[R]CC(=O)OCC=C: computed barriers for 8 substituents R (gas phase, no zero-point energy; closed-shell steps only; lowest routes found; machine-learned potential)

R = methyl: C=CCOC(=O)CC → CCC(=O)OC1CC1

barrier, kJ/mol
C=CCOC(=O)COC(F)(F)F → O=C(COC(F)(F)F)OC1CC1: 261 ± 4
C=CCOC(=O)CF → O=C(CF)OC1CC1: 262 ± 3
C=CCOC(=O)CCl → O=C(CCl)OC1CC1: 262 ± 2
C=CCOC(=O)C[SiH3] → O=C(C[SiH3])OC1CC1: 264 ± 2
C=CCOC(=O)CCCl → O=C(CCCl)OC1CC1: 266 ± 3
C=CCOC(=O)CC(C)C → CC(C)CC(=O)OC1CC1: 267 ± 2
C=CCOC(=O)CC → CCC(=O)OC1CC1: 268 ± 1
C=CCOC(=O)CC(C)(C)C → CC(C)(C)CC(=O)OC1CC1: 271 ± 2